Isomers, calculated energies in kcal/mol (gas phase, no zero-point energy; best shapes found; from a machine-learned potential)

| isomer | energy |
|---|---|
| C=C1N=CCC12CCS2 | 0.0 |
| C=C=C(CC=N)CC=S | 32.7 ± 0.6 |
| C#CC1(CC=N)CCS1 | 33.3 ± 0.6 |
| C=CNC=C=C1CCS1 | 34.2 ± 0.6 |

| isomer | energy |
|---|---|
| C/N=C(\F)C(C)CO | 0.0 |
| CN[C@@]1(F)OC[C@H]1C | 10.6 ± 0.6 |
| CN/C(F)=C(/C)CO | 13.6 ± 0.6 |

| isomer | energy |
|---|---|
| C=N/C=C1\CCC1=S | 0.0 |
| C=CC(=C=S)/C=N\C | 2.6 ± 0.6 |
| C=C(C=C=S)/C=N\C | 4.3 ± 0.6 |
| CN/C=C1\C=CC1=S | 6.6 ± 0.6 |
| C=N/C=C1/CC1C=S | 18.8 ± 0.6 |
| C/N=C\[C@@]12C[C@@H]1C2=S | 23.1 ± 0.6 |

| isomer | energy |
|---|---|
| C/[O+]=C\CC#N | 0.0 |
| C[N+]#CC1CO1 | 1.7 ± 0.4 |
| C[O+]1CC1C#N | 23.8 ± 0.4 |
| [C-]#[N+]C1C[O+]1C | 42.3 ± 0.4 |

| isomer | energy |
|---|---|
| O=C1NC(=O)[C@@H](c2ccco2)[C@@H]1Cl | 0.0 |
| O=C=NC(=O)C(CCl)c1ccco1 | 15.4 ± 0.9 |
| O=C1N=C(O)[C@@H](Cl)[C@@H]1c1ccco1 | 15.7 ± 0.9 |
| O=C1N=C(O)[C@@H](c2ccco2)[C@@H]1Cl | 16.0 ± 0.9 |
| O=C=NC(=O)C(Cl)Cc1ccco1 | 16.0 ± 0.9 |
| NC(=O)C(Cl)C(=C=O)c1ccco1 | 28.7 ± 0.9 |
| O=C1NC(=O)[C@@]2(Cl)[C@@H]1[C@@]21C=CCO1 | 29.2 ± 0.9 |
| O=C=NC(=O)C(Cl)/C=C1\CC=CO1 | 32.9 ± 0.9 |

| isomer | energy |
|---|---|
| O=C1N[C@@H](P)[C@H](S)S1 | 0.0 |
| O=C1NC(P)CSS1 | 0.2 ± 0.6 |
| OC1=NC(P)CSS1 | 11.0 ± 0.6 |
| OC1=N[C@@H](P)[C@H](S)S1 | 11.5 ± 0.6 |
| P[C@@H]1NC(=S)O[C@H]1S | 14.3 ± 0.6 |
| O=C(S)NC(P)C=S | 14.6 ± 0.6 |
| OC(=S)NC(P)C=S | 16.7 ± 0.6 |
| O/C(S)=N\C(P)C=S | 33.5 ± 0.6 |
| O/C(S)=[NH+]/C(P)=C\[S-] | 42.8 ± 0.6 |